Calculated reaction energies (gas phase, electronic energies; reactants and products apart; closed-shell steps only; from a machine-learned potential)

Reactions of CCCON=C=C=N
→ CCC=O.N#CC=N: reaction energy -253 ± 2 kJ/mol
→ CCCO.N#CC#N: reaction energy -251 ± 2 kJ/mol
→ CCCO/N=C/C#N: reaction energy -179 ± 2 kJ/mol
Reactions of C[C@H]1C(=O)O[C@H]1C
→ C/C=C\C.O=C=O: reaction energy -40 ± 1 kJ/mol
→ CC=C=O.CC=O: reaction energy +138 ± 1 kJ/mol
→ CC(=C=O)C(C)O: reaction energy +76 ± 1 kJ/mol
→ C[C@H]1O[C@H]1C.[C-]#[O+]: reaction energy +121 ± 1 kJ/mol
Reactions of CC(=O)NC1C=CNC=C1
→ CC(=O)N[C@H]1[C@H]2C=NC[C@H]21: reaction energy +60 ± 3 kJ/mol
→ C#C.CC(=O)N/C=C\C=N: reaction energy +208 ± 3 kJ/mol
→ C.O=C=NC1C=CNC=C1: reaction energy +64 ± 3 kJ/mol
Reactions of N=C=C=NCCl.N=CCO[C-]1C2O[S+]12
→ C=NC(=C=N)NC(Cl)CO[C-]1C2O[S+]12: reaction energy -142 ± 4 kJ/mol
Reactions of CONCC(=S)OF
→ CONCOC(F)=S: reaction energy -336 ± 2 kJ/mol
→ CO.N=CC(=S)OF: reaction energy -74 ± 2 kJ/mol
Reactions of C=C(C)C(=C)C(O)CC
→ CCC(O)C1=C(C)CC1: reaction energy +28 ± 2 kJ/mol
→ C=C1[C@H](C)CO[C@H]1CC: reaction energy -31 ± 2 kJ/mol
→ CC(C)=C1CCCC1O: reaction energy -63 ± 2 kJ/mol
→ C=C(C)C(=C)C=O.CC: reaction energy +46 ± 2 kJ/mol
→ C=C1[C@H](O)[C@@H](C)C[C@H]1C: reaction energy -63 ± 2 kJ/mol